Computed reactant, transition state and product (gas phase, electronic energies; ±0.5 kcal/mol)

C[C@@H](O)[C@H](O)[C@H]1CO1 → C[C@H]1OC[C@@H](O)[C@H]1O

18
reactant, positions in Å
C 0.256 -0.780 -0.051
O 0.104 -1.651 1.054
C -0.816 0.311 0.000
O -0.802 0.907 1.293
C -2.202 -0.247 -0.226
C 1.662 -0.231 -0.071
C 2.076 0.907 -0.887
O 1.877 1.063 0.524
H 0.119 -1.387 -0.949
H -0.167 -1.089 1.791
H -0.603 1.069 -0.760
H 0.051 1.352 1.370
H -2.419 -1.022 0.506
H -2.940 0.547 -0.126
H -2.280 -0.678 -1.223
H 2.417 -0.958 0.206
H 1.352 1.419 -1.508
H 3.107 0.980 -1.207

18
transition state, 59.4 kcal/mol above the reactant
C 0.309 -0.864 -0.351
O 0.102 -1.841 0.642
C -0.793 0.224 -0.406
O -0.337 1.426 0.241
C -2.115 -0.225 0.175
C 1.635 -0.154 -0.047
C 1.658 1.210 -0.586
O 1.599 0.296 1.273
H 0.335 -1.393 -1.305
H 0.452 -1.453 1.455
H -0.935 0.512 -1.450
H 0.200 1.123 1.029
H -2.005 -0.459 1.231
H -2.855 0.563 0.058
H -2.461 -1.125 -0.331
H 2.505 -0.771 -0.298
H 1.054 1.600 -1.391
H 2.445 1.841 -0.199

18
product, -18.8 kcal/mol relative to the reactant
C 0.295 -0.890 -0.430
O -0.013 -1.917 0.477
C -0.798 0.209 -0.577
O -0.182 1.428 -0.128
C -2.062 -0.026 0.204
C 1.532 -0.078 0.013
C 1.184 1.303 -0.495
O 1.617 -0.075 1.433
H 0.477 -1.356 -1.398
H 0.427 -1.681 1.302
H -1.025 0.332 -1.642
H 0.950 0.547 1.743
H -1.841 -0.152 1.261
H -2.736 0.818 0.079
H -2.555 -0.931 -0.145
H 2.468 -0.482 -0.360
H 1.304 1.366 -1.582
H 1.751 2.096 -0.014

Bond lengths, start to saddle to product (Å; atoms in order): O4–H12 0.96, 1.00, 2.36; C7–O8 1.43, 2.07, 2.41; O4–C7 3.61, 2.17, 1.42; O8–H12 2.03, 1.64, 0.96


OCC(O)CCc1ccccc1 → CCc1ccccc1.O=CCO

26
reactant, positions in Å
C 1.917 2.469 0.093
O 1.286 3.031 1.228
C 1.273 1.172 -0.374
O 2.075 0.597 -1.400
C -0.164 1.368 -0.831
C -0.820 0.084 -1.348
C -0.936 -0.977 -0.288
C -2.015 -0.977 0.595
C -2.118 -1.936 1.596
C -1.136 -2.913 1.726
C -0.055 -2.921 0.852
C 0.044 -1.959 -0.147
H 1.936 3.182 -0.741
H 2.945 2.264 0.382
H 0.419 3.346 0.969
H 1.300 0.454 0.446
H 2.074 1.195 -2.152
H -0.752 1.754 0.005
H -0.182 2.127 -1.622
H -0.235 -0.298 -2.185
H -1.814 0.326 -1.727
H -2.786 -0.223 0.493
H -2.964 -1.925 2.268
H -1.217 -3.664 2.500
H 0.712 -3.678 0.947
H 0.889 -1.962 -0.823

26
transition state, 89.0 kcal/mol above the reactant
C 1.896 2.469 0.397
O 1.013 2.928 1.405
C 1.559 1.095 -0.128
O 2.394 0.601 -1.053
C -0.143 1.357 -0.997
C -0.831 0.100 -1.532
C -0.924 -0.974 -0.482
C -1.995 -0.997 0.411
C -2.059 -1.952 1.418
C -1.049 -2.899 1.543
C 0.022 -2.885 0.658
C 0.087 -1.928 -0.349
H 1.991 3.168 -0.434
H 2.886 2.349 0.842
H 0.400 3.553 1.019
H 1.174 0.419 0.646
H 1.110 0.949 -1.323
H -0.578 1.690 -0.059
H -0.122 2.186 -1.712
H -0.288 -0.278 -2.400
H -1.831 0.369 -1.878
H -2.785 -0.263 0.313
H -2.897 -1.958 2.101
H -1.097 -3.643 2.326
H 0.812 -3.616 0.752
H 0.934 -1.902 -1.022

26
product, 8.8 kcal/mol relative to the reactant
C 1.872 0.888 1.319
O 0.744 0.835 2.160
C 2.598 -0.436 1.240
O 3.356 -0.729 0.349
C -0.290 2.034 -1.755
C -1.211 0.838 -1.994
C -1.105 -0.189 -0.900
C -2.015 -0.202 0.158
C -1.903 -1.133 1.188
C -0.872 -2.068 1.172
C 0.043 -2.063 0.124
C -0.073 -1.128 -0.900
H 1.633 1.219 0.308
H 2.560 1.612 1.756
H 0.052 0.335 1.714
H 2.390 -1.124 2.079
H 0.753 1.721 -1.753
H -0.505 2.499 -0.793
H -0.414 2.786 -2.534
H -0.964 0.374 -2.950
H -2.244 1.181 -2.064
H -2.822 0.519 0.172
H -2.621 -1.131 1.995
H -0.784 -2.792 1.970
H 0.849 -2.782 0.104
H 0.650 -1.127 -1.706

Changing bonds at start, saddle and product (Å; atoms numbered as listed): C3–C5 1.52, 1.93, 4.84; O4–H17 0.96, 1.36, 4.15; C5–H17 2.60, 1.36, 1.09